Ring closure (ring of 5): 6 computed examples (electronic energies, gas phase; closed-shell steps only; from a machine-learned potential)

(barrier, reaction energy; kJ/mol)
[N-]=[N+]=NC(=O)[C@@H]1CCC[C@@H]1C(=O)O>>O=C(O)[C@H]1CCC[C@H]1c1nnno1  79 ± 4  56 ± 4
[N-]=[N+]=NC(=O)[C@@H]1CCC[C@@H]1S>>S[C@H]1CCC[C@H]1c1nnno1  76 ± 3  54 ± 3
N=C=COC(=S)N=S>>[NH+]#CC1OC([S-])=NS1  41 ± 9  -11 ± 9
C=C(C)NC(=C)ONC(C)O>>C[C-]1CCC(ONC(C)O)=[NH+]1  213 ± 3  89 ± 3
COC(=O)[C@@H]1CCC[C@H]1C(=O)N=[N+]=[N-]>>COC(=O)[C@@H]1CCC[C@H]1c1nnno1  77 ± 4  54 ± 4
CN(C)[C@@H]1CCC[C@H]1C(=O)N=[N+]=[N-]>>CN(C)[C@@H]1CCC[C@H]1c1nnno1  77 ± 4  54 ± 4